Lowest calculated barriers found (gas phase, electronic energies; products apart; closed-shell steps only; from a machine-learned potential, ±0.6 kcal/mol)

{"reactant": "NC(O)(CC=O)N=C=O", "reactions_kcal_mol": [{"product": "N#CO.NC(=O)CC=O", "barrier": 23.4, "reaction_energy": 19.9}, {"product": "N=C=O.NC(=O)CC=O", "barrier": 23.8, "reaction_energy": -4.8, "type": "loss of isocyanic acid"}, {"product": "N.O=C=NC(=O)CC=O", "barrier": 37.3, "reaction_energy": 6.5, "type": "loss of ammonia"}, {"product": "C=COC(=O)/N=C(/N)O", "barrier": 43.4, "reaction_energy": -10.9, "type": "[3,3] sigmatropic shift"}, {"product": "N=C(CC=O)N=C=O.O", "barrier": 59.3, "reaction_energy": 12.5, "type": "loss of water"}]}

{"reactant": "CCC#CNSC(C)(C)O", "reactions_kcal_mol": [{"product": "CC[C@@H]1[C]NS[C@](C)(O)C1", "barrier": 62.0, "reaction_energy": -0.8}, {"product": "CCC1=S2(C(C)(C)O)=NC12", "barrier": 68.5, "reaction_energy": 15.0}, {"product": "C.CCC#CNSC(C)=O", "barrier": 89.1, "reaction_energy": 4.3, "type": "loss of methane"}]}